Calculated barriers for different R in [R]c1ccccc1 with ozone (cycloaddition) (electronic energies, gas phase; relative to separate molecules; lowest routes found; from a machine-learned potential)

R = amino: Nc1ccccc1.O=[O+][O-] → NC1=CC=C[C@@H]2OOO[C@H]12

| R | barrier (kJ/mol) | reaction energy (kJ/mol) |
|---|---|---|
| carboxy | 54 ± 2 | -89 ± 2 |
| acetoxy | 56 ± 2 | -95 ± 3 |
| bromo | 57 ± 3 | -89 ± 3 |
| amino | 51 ± 9 | -104 ± 3 |
| phenyl | 57 ± 3 | -94 ± 3 |